Calculated reactions (electronic energies, gas phase; relative to separate molecules; closed-shell steps only; from a machine-learned potential)

N[C@H]1O[C@H:1]2[C@@H:2]([F:3])[C@@H:4]12 → N[C@H]1O[C@@H:1]([F:3])[CH:2]=[CH:4]1 (rearrangement): broken C1-C4, C2-F3; formed C1-F3; barrier 18 ± 1 kcal/mol

CC([CH:3](C)[NH:2][CH3:1])=[O:4] → C/C(=[CH:3]\C)[OH:4].[CH2:1]=[NH:2] (fragmentation): broken C1-H5, N2-C3; formed O4-H5; barrier 59 ± 1 kcal/mol

CC(=O)[CH:2]([NH:1]C)[CH3:3] → CC(=O)[CH:2]=[CH2:3].C[NH2:1] (loss of methylamine): broken N1-C2, C3-H4; formed N1-H4; barrier 64 ± 1 kcal/mol

CNC(C)C([CH3:1])=[O:2] → CNC(C)C(=[CH2:1])[OH:2] ([1,3] hydrogen shift): broken C1-H3; formed O2-H3; barrier 71 ± 1 kcal/mol

CN[CH:1](C)C(C)=[O:2] → CN/[C:1](C)=C(\C)[OH:2] ([1,3] hydrogen shift): broken C1-H3; formed O2-H3; barrier 73 ± 1 kcal/mol

CC1(N=[S:2])CO1.O=C1CNC1[SH:1] → CC1(/N=[SH:2]\[S:1]C2NCC2=O)CO1 (addition): broken S1-H3; formed S1-S2, H3-S2; barrier 21 ± 2 kcal/mol

CC1([N:2]=[S:3])CO1.O=C1CNC1[SH:1] → C[C@]1([N:2]([S:1][C@@H]2NCC2=O)[SH:3])CO1 (addition): broken S1-H4; formed S1-N2, H4-S3; barrier 35 ± 2 kcal/mol

N1[NH:1][O:2]1 → [NH+](=[NH:1])[O-:2] (ring opening): broken N1-O2; barrier 29 ± 2 kcal/mol

C[C:1](F)([OH:2])[O:3]C1=[CH:4]C1 → C1C(=[O:3])[CH2:4]1.C[C:1](F)=[O:2] (fragmentation): broken C1-O3, O2-H5; formed C4-H5; barrier 27 ± 1 kcal/mol

C[C:1](OC1=CC1)([OH:2])[F:3] → C[C:1](OC1=CC1)=[O:2].[FH:3] (loss of hydrogen fluoride): broken C1-F3, O2-H4; formed F3-H4; barrier 38 ± 1 kcal/mol

C[C:1](F)([OH:2])[O:3]C1=CC1 → C1=C([OH:3])C1.C[C:1](F)=[O:2] (fragmentation): broken C1-O3, O2-H4; formed O3-H4; barrier 46 ± 1 kcal/mol

O[C:2](F)([CH3:1])[O:3]C1=[CH:4]C1 → C1C(=[O:3])[CH2:4]1.O[C:2](F)=[CH2:1] (fragmentation): broken C1-H5, C2-O3; formed C4-H5; barrier 52 ± 1 kcal/mol

O[C:2](OC1=CC1)([CH3:1])[F:3] → O[C:2](OC1=CC1)=[CH2:1].[FH:3] (loss of hydrogen fluoride): broken C1-H4, C2-F3; formed F3-H4; barrier 58 ± 1 kcal/mol

CC(=O)[C:1](C)=C=[CH:2][CH2:3][SH:4] → CC(=O)[CH:1](C)C#[CH:2].[CH2:3]=[S:4] (fragmentation): broken C2-C3, S4-H5; formed C1-H5; barrier 47 ± 1 kcal/mol

CC(C(C)=[C:2]=C[CH2:3]S)=[O:1] → C/C(=C(\C)[C:2]1=C[CH:3]1S)[OH:1] (rearrangement): broken C3-H4; formed O1-H4, C2-C3; barrier 60 ± 1 kcal/mol

CC(=O)[C:1](C)=[C:2]=CC[SH:3] → CC(=O)[CH:1](C)[C:2]1=CC[S:3]1 (rearrangement): broken S3-H4; formed C1-H4, C2-S3; barrier 66 ± 1 kcal/mol

C[C:3](=C=[CH:4]CS)[C:2](=O)[CH3:1] → C[C:3]#C[CH2:4]CS.O=[C:2]=[CH2:1] (loss of ketene): broken C1-H5, C2-C3; formed C4-H5; barrier 73 ± 1 kcal/mol

C[C:1](=O)[C:2](C)=C=[CH:3]C[SH:4] → C[C:2]#C[CH:3]1C[S:4]1.C[CH:1]=O (loss of acetaldehyde): broken C1-C2, S4-H5; formed C1-H5, C3-S4; barrier 77 ± 1 kcal/mol

C=C1[O:1][C:2]1(CS)[NH:3]C → C=C([OH:1])/[C:2](CS)=[N:3]/C (rearrangement): broken O1-C2, N3-H4; formed O1-H4; barrier 10 ± 1 kcal/mol

C1O[C@@H]([C@H]2[BH2-:1][OH+:2]2)SS1 → C1O[C@@H]([C@H]2[BH:1][O:2]2)SS1.[H:3][H:4] (loss of hydrogen): broken B1-H3, O2-H4; formed H3-H4; barrier 39 ± 1 kcal/mol